Calculated reaction path (electronic energies, gas phase; ±1.4 kcal/mol)

C[C@@]12CCCC[C@@H]1CS2 → C=C1CCCCC1CS

Reactant (Å):
C 0.44 -1.58 -1.59
C 0.68 -0.79 -0.33
C 1.18 0.63 -0.61
C 0.04 1.60 -0.91
C -0.88 1.69 0.30
C -1.50 0.33 0.60
C -0.48 -0.79 0.71
C 0.44 -0.87 1.93
S 1.76 -1.63 0.92
H 1.37 -1.69 -2.15
H -0.28 -1.06 -2.24
H 0.05 -2.57 -1.37
H 1.90 0.59 -1.44
H 1.73 1.00 0.26
H -0.53 1.26 -1.78
H 0.45 2.58 -1.15
H -0.30 2.03 1.16
H -1.67 2.42 0.14
H -2.09 0.37 1.52
H -2.20 0.08 -0.21
H -0.98 -1.76 0.62
H 0.09 -1.49 2.76
H 0.75 0.11 2.30

Transition state (Å), 54 kcal/mol above it:
C 0.65 -1.73 -1.60
C 0.42 -0.61 -0.68
C 1.03 0.74 -0.84
C -0.03 1.84 -0.78
C -0.83 1.73 0.51
C -1.50 0.36 0.63
C -0.50 -0.80 0.45
C 0.37 -0.97 1.75
S 1.60 -2.25 1.57
H 1.45 -1.54 -2.31
H -0.26 -1.99 -2.15
H 0.90 -2.61 -0.99
H 1.61 0.78 -1.77
H 1.73 0.91 -0.01
H -0.70 1.75 -1.64
H 0.45 2.82 -0.85
H -0.16 1.89 1.36
H -1.59 2.50 0.56
H -2.00 0.26 1.59
H -2.26 0.27 -0.15
H -1.05 -1.74 0.32
H -0.26 -1.13 2.63
H 0.90 -0.02 1.88

Product (Å), at 3 kcal/mol:
C 0.49 -1.46 -1.85
C 0.35 -0.57 -0.86
C 1.03 0.77 -0.89
C 0.01 1.90 -0.73
C -0.83 1.70 0.52
C -1.53 0.34 0.49
C -0.54 -0.83 0.32
C 0.27 -1.04 1.61
S 1.24 -2.57 1.62
H 1.12 -1.26 -2.70
H -0.03 -2.41 -1.82
H 1.87 -2.35 0.46
H 1.60 0.88 -1.81
H 1.75 0.83 -0.06
H -0.64 1.91 -1.61
H 0.52 2.87 -0.70
H -0.20 1.78 1.41
H -1.58 2.49 0.61
H -2.12 0.19 1.40
H -2.23 0.32 -0.35
H -1.11 -1.74 0.14
H -0.41 -1.14 2.45
H 0.92 -0.19 1.81

Changing bonds at start, saddle and product (Å; atoms numbered as listed): C1–H12 1.09, 1.10, 2.84; C2–S9 1.85, 3.02, 3.31; S9–H12 3.01, 2.68, 1.34